Computed reactions, easiest found (gas phase, no zero-point energy; relative to separate molecules; machine-learned potential)

Start: CP(C)/C=C/C#N.[CH2-][S+](C)C

| product | reaction energy (kcal/mol) | barrier (kcal/mol) |
|---|---|---|
| CP(C)C([CH-]C#N)C[S+](C)C | -14 ± 1 | 15 ± 1 |

Start: C=CN1CC(N)C1(C)C

| product | reaction energy (kcal/mol) | barrier (kcal/mol) |
|---|---|---|
| C=C(C)C(N)C/N=C/C | -6 ± 1 | 44 ± 1 |
| C[C@H]1N[C@H]2CN1C2(C)C | 8 ± 1 | 68 ± 1 |
| CC1(C)CC=NCC1N | -25 ± 1 | 69 ± 2 |
| C=CN(CC=N)C(C)C | 0 ± 1 | 92 ± 1 |

Start: CCC(C)(N)N.Cl/C(Br)=C1/CP1

| product | reaction energy (kcal/mol) | barrier (kcal/mol) |
|---|---|---|
| CC[C@](C)(N)[NH2+][C@]1([C-](Cl)Br)CP1 | 25 ± 1 | 34 ± 1 |